Calculated reactions, lowest barriers found (gas phase, no zero-point energy; reactants and products apart; closed-shell steps only; from a machine-learned potential)

reaction, reaction energy, barrier (kcal/mol)
C=C(C)C1C/C(=N\O)N1 -> C=C(C)/C=[NH+]\C(=C)[N-]O | 40 ± 2 | 47 ± 1
C[C@]1(F)C[C@@]2(C)NO[C@@H]12 -> C=C1C[C@@]2(C)NO[C@@H]12.F | 19 ± 1 | 66 ± 1
C[C@]1(F)C[C@@]2(C)NO[C@@H]12 -> CC1=C[C@@]2(C)NO[C@@H]12.F | 17 ± 1 | 68 ± 1
CNOC(F)/C(C)=N/SN -> C/C(=N\SN)C(O)F.C=N | -19 ± 1 | 57 ± 1
BCC(C)/C=C/CN(C)OC -> BCC(C)CC=C.C=NOC | 11 ± 1 | 52 ± 1
BCC(C)/C=C/CN(C)OC -> BCC(C)/C=C/CN=C.CO | -15 ± 1 | 59 ± 1
BCC(C)/C=C/CN(C)OC -> BCC(C)/C=C/C[N+](C)(C)[O-] | 9 ± 1 | 72 ± 1
CC1(C=S)CO1.CCONCP -> CCONC[PH2]1SC1C1(C)CO1 | -3 ± 1 | 11 ± 1
CO/C=C(\F)C(=N)F -> CO/C=C(\F)C#N.F | 7 ± 1 | 56 ± 1